Calculated relative energies of isomers, kJ/mol (electronic energies, gas phase; best shapes found; machine-learned potential)

| isomer | energy |
|---|---|
| C=C(C(C)=O)C(C)OC | 0 |
| COC(C)/C(C)=C/C=O | 20 ± 2 |
| C=C(CC=O)C(C)OC | 34 ± 2 |
| C=C([C@H](C)OC)[C@@H]1CO1 | 124 ± 2 |

---

| isomer | energy |
|---|---|
| OC(=S)C1=CCOC1 | 0 |
| C=C(C=S)C(O)C=O | 61 ± 2 |
| OC1COCC1=C=S | 93 ± 2 |
| C=C(O)C(=C=S)CO | 94 ± 2 |
| S=C[C@]12COC[C@H]1O2 | 121 ± 2 |
| O=CCOCC=C=S | 136 ± 2 |
| O=CCOCC#CS | 190 ± 2 |
| S=C1O[C@H]2COC[C@H]12 | 214 ± 2 |

---

| isomer | energy |
|---|---|
| C=CCCNCCS | 0 |
| CC1CCN1CCS | 11 ± 2 |
| SCCNCC1CC1 | 22 ± 2 |

---

| isomer | energy |
|---|---|
| CCO/C(=C/OC(C)=N)CS | 0 |
| C=C(N)OCC1(OCC)CS1 | 42 ± 3 |
| C=C(N)O/C=C(\CS)OCC | 47 ± 3 |

---

| isomer | energy |
|---|---|
| Cl[C@H]1CN[C@@H]1Cl | 0 |
| ClC[C@H]1N[C@@H]1Cl | 18 ± 2 |
| ClC(Cl)C1CN1 | 30 ± 2 |

---

| isomer | energy |
|---|---|
| ClC1C=C=CCCC1 | 0 |
| CCCC#C/C=C\Cl | 6 ± 2 |
| CC1CC1=C=CCCl | 83 ± 2 |

---

| isomer | energy |
|---|---|
| CC(N)(C#CC1=CC1)CF | 0 |
| NC1(CF)CC1=C=C1CC1 | 13 ± 3 |
| CC1(CF)N/C1=C/C1=CC1 | 23 ± 3 |
| CC(N)(C=C=C1C=C1)CF | 34 ± 3 |

---

| isomer | energy |
|---|---|
| C/C(=C/C=O)CO | 0 |
| C[C@]12CO[C@H](C1)O2 | 65 ± 1 |
| CC1(CO)C=CO1 | 95 ± 1 |

---

| isomer | energy |
|---|---|
| CNC1OCC(=O)O1 | 0 |
| C/N=C/OCC(=O)O | 6 ± 2 |
| C/N=C/OC=C(O)O | 119 ± 2 |

---

| isomer | energy |
|---|---|
| CCC1(O)SC=CC1=O | 0 |
| CCC(=O)/C(O)=C/C=S | 28 ± 3 |
| CCC(=O)C(=O)CC=S | 57 ± 3 |
| CCC1(O)O/C1=C/C=S | 168 ± 3 |